Computed reactions, easiest found (electronic energies, gas phase; products apart; closed-shell steps only; machine-learned potential)

# CCSC(=O)C(C)(C)C#N
→ C=C.CC(C)(C#N)C(O)=S: Ea = 55.5 ± 0.7 kcal/mol   ΔE 32.4 ± 0.7 kcal/mol  (loss of ethylene)
→ CCOC(=S)C(C)(C)C#N: Ea = 62.4 ± 0.7 kcal/mol   ΔE 12.0 ± 0.7 kcal/mol  ([1,3] shift of a group)
→ C=C.CC(C)(C#N)C(=O)S: Ea = 75.7 ± 0.7 kcal/mol   ΔE 28.9 ± 0.7 kcal/mol  (loss of ethylene)
→ CCSC(C)(C)C#N.[C-]#[O+]: Ea = 79.1 ± 2.1 kcal/mol   ΔE 12.7 ± 0.7 kcal/mol  (loss of carbon monoxide)
→ CCSC(C)(C)C(=O)C#N: Ea = 97.7 ± 0.7 kcal/mol   ΔE 13.6 ± 0.7 kcal/mol
→ CCSC(=O)C1(C)CC1=N: Ea = 113.6 ± 0.7 kcal/mol   ΔE 35.3 ± 0.7 kcal/mol

---

# C=C(CN)C(=O)OCC
→ C=C.C=C(CN)C(=O)O: Ea = 54.6 ± 0.6 kcal/mol   ΔE 18.8 ± 0.6 kcal/mol  (loss of ethylene)
→ C=CC(=O)OCC.C=N: Ea = 107.8 ± 0.6 kcal/mol   ΔE 24.4 ± 0.6 kcal/mol

---

# C=C(C)OCNC
→ C=NC.CC(C)=O: Ea = 35.6 ± 0.5 kcal/mol   ΔE 4.1 ± 0.5 kcal/mol  (loss of acetone)
→ C=C(C)O.C=NC: Ea = 47.1 ± 0.5 kcal/mol   ΔE 15.1 ± 0.5 kcal/mol
→ CNCCC(C)=O: Ea = 50.7 ± 0.5 kcal/mol   ΔE -15.5 ± 0.5 kcal/mol  ([1,3] shift of a group)
→ C#CC.CNCO: Ea = 86.2 ± 0.5 kcal/mol   ΔE 34.4 ± 0.5 kcal/mol

---

# N[C@@]12NCC[C@@H]1OCBO2
→ N=C1NCCC1OCBO: Ea = 25.3 ± 0.7 kcal/mol   ΔE -1.7 ± 0.7 kcal/mol
→ CB1O[C@H]2CCN[C@@]2(N)O1: Ea = 57.0 ± 0.8 kcal/mol   ΔE -57.2 ± 0.7 kcal/mol
→ B1COC2CCN=C2O1.N: Ea = 58.2 ± 0.7 kcal/mol   ΔE 11.3 ± 0.7 kcal/mol  (loss of ammonia)
→ N=C1OBCOC1CCN: Ea = 69.8 ± 0.7 kcal/mol   ΔE 8.5 ± 0.7 kcal/mol
→ N=C1NCCCOCBO1: Ea = 83.6 ± 0.8 kcal/mol   ΔE 10.4 ± 0.7 kcal/mol